Computed reactions and their energies (electronic energies, gas phase; relative to separate molecules; products apart, ions in contact; closed-shell steps only; from a machine-learned potential)

Reactant: CC(=O)O[C@](N)(C#N)C[C@@H]1CO1
Product: CC(=O)O.N#CC(=N)CC1CO1
Reaction energy: 0.56 ± 0.04 eV

Reactant: CC(=O)O[C@](N)(C#N)C[C@@H]1CO1
Product: CC(=O)O.N#C/C(N)=C/C1CO1
Reaction energy: 0.40 ± 0.04 eV

Reactant: CC(=O)O[C@](N)(C#N)C[C@@H]1CO1
Product: CC(=O)OC(N)(C#N)/C=C/CO
Reaction energy: -0.34 ± 0.04 eV

Reactant: CC(=O)O[C@](N)(C#N)C[C@@H]1CO1
Product: CC(=O)OC(N)(C#N)/C=C\CO
Reaction energy: -0.25 ± 0.04 eV

Reactant: N[C@H]1C[C@H](N)N1.S=C1NS1
Product: N=C([S-])S[NH2+][C@H]1C[C@H](N)N1
Reaction energy: -1.18 ± 0.03 eV

Reactant: CC/C(C)=C(\C)C1=NC1
Product: C=C(CC)/C(C)=C1/CN1
Reaction energy: 0.28 ± 0.03 eV

Reactant: CC/C(C)=C(\C)C1=NC1
Product: C=N[C]/C(C)=C(\C)CC
Reaction energy: 0.55 ± 0.03 eV

Reactant: CC/C(C)=C(\C)C1=NC1
Product: C/C(=C1\CN1)C1(C)CC1
Reaction energy: 0.67 ± 0.03 eV

Reactant: CS(=O)CC(N)(C#N)Cc1ccccc1
Product: N#CC(=N)Cc1ccccc1.[CH2-][S+](C)O
Reaction energy: 2.11 ± 0.05 eV

Reactant: C=C(S)[C@]12C[C@H]1N=C2Br
Product: C=C(S)C1=C(Br)N=CC1
Reaction energy: -1.79 ± 0.03 eV

Reactant: C=C(S)[C@]12C[C@H]1N=C2Br
Product: CC(=S)[C@]12C[C@H]1N=C2Br
Reaction energy: -0.30 ± 0.03 eV

Reactant: C=C(S)[C@]12C[C@H]1N=C2Br
Product: C=C(S)c1cc[nH]c1Br
Reaction energy: -2.42 ± 0.03 eV

Reactant: C=C(S)[C@]12C[C@H]1N=C2Br
Product: C=C(S)C1=CC=NC1Br
Reaction energy: -1.90 ± 0.03 eV

Reactant: CC(=O)OCC(N)(C#N)CCl
Product: CC(=O)O/C=C(/C#N)CCl.N
Reaction energy: 0.64 ± 0.03 eV

Reactant: CC(=O)OCC(N)(C#N)CCl
Product: CC(=O)OC/C(C#N)=C\Cl.N
Reaction energy: 0.72 ± 0.03 eV

Reactant: CC(=O)OCC(N)(C#N)CCl
Product: C=C(O)OCC(N)(C#N)CCl
Reaction energy: 1.21 ± 0.03 eV

Reactant: CC(=O)OCC(N)(C#N)CCl
Product: C[C@]1(O)OC[C@](N)(C#N)[C@@H]1Cl
Reaction energy: 0.32 ± 0.03 eV

Reactant: CC(=O)OCC(N)(C#N)CCl
Product: CC(=O)[C@H](Cl)[C@](N)(C#N)CO
Reaction energy: 0.60 ± 0.03 eV

Reactant: CC(=O)OCC(N)(C#N)CCl
Product: CC(=O)OCC(=N)C#N.CCl
Reaction energy: 0.97 ± 0.03 eV

Reactant: C/N=N/COC(F)(F)F
Product: CN/N=C/OC(F)(F)F
Reaction energy: 0.02 ± 0.03 eV

Reactant: C/N=N/COC(F)(F)F
Product: C=NNCOC(F)(F)F
Reaction energy: -0.17 ± 0.03 eV

Reactant: C/N=N/COC(F)(F)F
Product: C=NN(C)F.O=C(F)F
Reaction energy: 2.00 ± 0.03 eV

Reactant: C/N=N/COC(F)(F)F
Product: C=N/N=C/OC(F)(F)F.[H][H]
Reaction energy: 1.14 ± 0.03 eV

Reactant: COC(N)(C#N)CO
Product: C=O.COC(N)=C=N
Reaction energy: 2.32 ± 0.02 eV

Reactant: COC(N)(C#N)CO
Product: C=O.N=C=C(N)CO
Reaction energy: 1.80 ± 0.02 eV

Reactant: COC(N)(C#N)CO
Product: COC1(N)COC1=N
Reaction energy: 0.47 ± 0.02 eV

Reactant: C/C=N/C(=C=CF)C(C)[SiH3]
Product: C[C@H]([SiH3])C1=N[C@@H](C)/C1=C\F
Reaction energy: -0.50 ± 0.03 eV

Reactant: C/C=N/C(=C=CF)C(C)[SiH3]
Product: C/C=N/[C@]1(/C=C\F)[SiH2][C@H]1C
Reaction energy: -0.05 ± 0.03 eV

Reactant: C/C=N/C(=C=CF)C(C)[SiH3]
Product: C/C=N/[C@]1(/C=C/F)[SiH2][C@H]1C
Reaction energy: -0.01 ± 0.03 eV

Reactant: C/C=N/C(=C=CF)C(C)[SiH3]
Product: C/C=N/C#CCF.C=C[SiH3]
Reaction energy: 1.26 ± 0.03 eV

Reactant: C/C=N/C(=C=CF)C(C)[SiH3]
Product: CC/N=C1\C(=C\F)[SiH2]C1C
Reaction energy: -0.84 ± 0.03 eV

Reactant: C/C=N/C(=C=CF)C(C)[SiH3]
Product: C=CNC(=C=CF)C(C)[SiH3]
Reaction energy: 0.13 ± 0.03 eV

Reactant: C=C=C(CCC)C(N)Br
Product: C=C=C(C=[NH2+])CCC.[Br-]
Reaction energy: 0.35 ± 0.03 eV

Reactant: C=C=C(CCC)C(N)Br
Product: Br.C#C/C(=C/N)CCC
Reaction energy: 0.83 ± 0.03 eV

Reactant: C=C=C(CCC)C(N)Br
Product: C=CC.CC#CC(N)Br
Reaction energy: 1.15 ± 0.03 eV

Reactant: C1C[SiH2]CN1
Product: C1C[SiH-]C[NH2+]1
Reaction energy: 2.05 ± 0.02 eV

Reactant: C1C[SiH2]CN1
Product: C=C[SiH2]CN
Reaction energy: 0.51 ± 0.02 eV

Reactant: C1C[SiH2]CN1
Product: C=NC[SiH2]C
Reaction energy: 0.31 ± 0.02 eV

Reactant: C1C[SiH2]CN1
Product: C[SiH2]CC=N
Reaction energy: -0.17 ± 0.02 eV

Reactant: C1C[SiH2]CN1
Product: CCN1C[SiH2]1
Reaction energy: 0.90 ± 0.02 eV

Reactant: C=C(CN)OCCC
Product: C=CC.CC(=O)CN
Reaction energy: 0.19 ± 0.02 eV

Reactant: C=C(CN)OCCC
Product: C=C(O)CNCCC
Reaction energy: -0.15 ± 0.02 eV

Reactant: C=C(CN)OCCC
Product: CCCOC1(C)CN1
Reaction energy: 0.51 ± 0.02 eV

Reactant: C=C(CN)OCCC
Product: C=C=CN.CCCO
Reaction energy: 1.45 ± 0.02 eV

Reactant: C=C(CN)OCCC
Product: CC1(CN)CCCO1
Reaction energy: -0.69 ± 0.02 eV

Reactant: C=C(CN)OCCC
Product: C=CCN.CCC=O
Reaction energy: 0.52 ± 0.02 eV